Calculated reactions, lowest barriers found (electronic energies, gas phase; reactants and products apart; machine-learned potential)

Start: CC[C@](C)(C=N)[C@H](Br)CN
1. CC[C@@]1(C)[C@H](Br)CN[C@H]1N; barrier 45.0 ± 0.7 kcal/mol, ΔE = -9.2 ± 0.7 kcal/mol
2. C#N.CC[C@@H](C)[C@H](Br)CN; barrier 102.2 ± 0.7 kcal/mol, ΔE = 7.0 ± 0.7 kcal/mol

Start: C[C@H]1O[C@]1(CN)N(C)Cl
1. C=N[C@@]1(CN)O[C@@H]1C.Cl; barrier 52.0 ± 2.1 kcal/mol, ΔE = -12.8 ± 0.6 kcal/mol
2. CC(C(=O)CN)N(C)Cl; barrier 52.4 ± 0.6 kcal/mol, ΔE = -20.1 ± 0.6 kcal/mol
3. C=N[C@@](Cl)(CN)[C@@H](C)O; barrier 57.4 ± 0.6 kcal/mol, ΔE = -41.8 ± 0.6 kcal/mol
4. C=CC(O)(CN)N(C)Cl; barrier 60.4 ± 0.6 kcal/mol, ΔE = -13.1 ± 0.6 kcal/mol

Start: CCOC(=O)O.Fc1c(Cl)nnp1S
1. CCOC(=O)O[C@]1(F)[C@@H](Cl)N=NP1S; barrier 31.5 ± 1.0 kcal/mol, ΔE = -14.1 ± 1.0 kcal/mol
2. CCOC(=O)O[C@]1(Cl)N=NP(S)[C@H]1F; barrier 41.7 ± 1.0 kcal/mol, ΔE = -9.2 ± 1.0 kcal/mol
3. O=C(O)OCCC1(F)C(Cl)=NNP1S; barrier 45.6 ± 2.2 kcal/mol, ΔE = -36.2 ± 1.0 kcal/mol
4. CCOC(=O)[C@]1(Cl)N=NP(S)[C@@]1(O)F; barrier 54.6 ± 1.0 kcal/mol, ΔE = -10.5 ± 1.0 kcal/mol